Easiest reactions found, calculated (electronic energies, gas phase; products apart; from a machine-learned potential, ±0.5 kcal/mol)

CC(O)OC#CBr
* CC=O.O=C=CBr, Ea = 20.8 kcal/mol   ΔE = -18.7 kcal/mol  (loss of acetaldehyde)
* C=CO.O=C=CBr, Ea = 32.2 kcal/mol   ΔE = -9.4 kcal/mol